Lowest calculated barriers found (gas phase, electronic energies; relative to separate molecules; products apart, ions in contact; closed-shell steps only)

reaction, barrier, reaction energy (kcal/mol)
C/C=C(/C#CCO)NC>>C=N.CC=C=C=CCO  53.0 ± 0.7  27.7 ± 0.6
C/C=C(/C#CCO)NC>>CCC(=C=C=CO)NC  58.7 ± 0.6  3.2 ± 0.6
C/C=C(/C#CCO)NC>>CC/C(C#CCO)=N/C  64.5 ± 0.6  -4.8 ± 0.6
C/C=C(/C#CCO)NC>>C=CC(=C=CCO)NC  69.6 ± 0.6  -1.1 ± 0.6
C/C=C(/C#CCO)NC>>C#CCO.CC=C=NC  92.9 ± 0.7  32.1 ± 0.6
CC(C)(C[OH2+])OC(F)(F)F>>CC(C)(CO)[OH+]C(F)(F)F  4.5 ± 0.7  3.2 ± 0.7
CC(C)(C[OH2+])OC(F)(F)F>>CC(C)(CO)[O+]=C(F)F.F  9.6 ± 0.7  5.8 ± 0.7
CC(C)(C[OH2+])OC(F)(F)F>>CC1(C)C[O+]1C(F)(F)F.O  40.5 ± 0.7  18.1 ± 0.7
CC(C)(C[OH2+])OC(F)(F)F>>C=C(C)C[OH2+].OC(F)(F)F  69.9 ± 0.8  9.7 ± 0.7
CB1CCN=C1F>>C=C/N=C(/F)BC  49.5 ± 0.5  26.9 ± 0.5
CB1CCN=C1F>>C/B=C/C/N=C/F  57.9 ± 0.5  44.6 ± 0.5
CB1CCN=C1F>>C=BCC/N=C/F  63.6 ± 0.5  44.1 ± 0.5
CB1CCN=C1F>>C[B-]1=C(F)[NH+]=CC1  66.5 ± 0.6  22.5 ± 0.5
CB1CCN=C1F>>C[B-]1=CC[NH+]=C1F  74.2 ± 0.5  12.6 ± 0.5
C[C@@H]1N[C@@H]1OC(N)=O>>CC(C=N)OC(N)=O  46.5 ± 0.6  -14.9 ± 0.6
C[C@@H]1N[C@@H]1OC(N)=O>>C[C@@H]1N[C@@H]1OC(=N)O  53.7 ± 0.6  19.4 ± 0.6
C[C@@H]1N[C@@H]1OC(N)=O>>C[C@@H]1N[C@@H]1O.N=C=O  55.7 ± 0.6  21.1 ± 0.6
C[C@@H]1N[C@@H]1OC(N)=O>>C=CC(N)OC(N)=O  63.4 ± 0.6  -13.5 ± 0.6
C[C@@H]1N[C@@H]1OC(N)=O>>CC(NC=O)C(N)=O  82.2 ± 0.6  -29.3 ± 0.6
CC1=C[C@@]2(C1)N[C@H]2O>>CC1=CC(N)(C=O)C1  41.4 ± 0.6  -21.6 ± 0.6
CC1=C[C@@]2(C1)N[C@H]2O>>CC(C)=CC1=NC1O  85.5 ± 0.6  -10.9 ± 0.6
CC1=C[C@@]2(C1)N[C@H]2O>>C=C(C)CC1=NC1O  87.0 ± 0.6  -5.0 ± 0.6
CC(C)=C1NN1.CCCC(=N)S>>CCCC(N)(S)C(C)(C)C1=NN1  23.3 ± 0.8  -11.1 ± 0.8
CC1=C(Br)C(C)(C)C1>>C=C(C)C(Br)=C(C)C  39.0 ± 0.6  -2.3 ± 0.6
CC1=C(Br)C(C)(C)C1>>CC1=C(C(C)(C)Br)C1  71.1 ± 0.6  24.6 ± 0.6
CC1=C(Br)C(C)(C)C1>>C[C@@H]1C[C@@]2(C)C[C@@]12Br  84.2 ± 2.1  9.4 ± 0.6
CC1=C(Br)C(C)(C)C1>>C=C=C(Br)C(C)(C)C  105.0 ± 0.6  12.1 ± 0.6
CCC1=NCNN1C>>CCC1=[N+](C)[N-]CN1  59.5 ± 0.6  25.3 ± 0.6
CCC1=NCNN1C>>C=N/C(CC)=N\CN  67.8 ± 0.6  -3.0 ± 0.6
CCC1=NCNN1C>>C/C=C1/NCNN1C  73.4 ± 0.6  13.0 ± 0.6
N=CC(P)(S)SNO>>N=CC1(SNO)[PH3]S1  36.7 ± 0.6  21.8 ± 0.6
N=CC(P)(S)SNO>>N=CC(=P)S.ONS  62.0 ± 2.1  16.6 ± 0.6
CN=C=C(O)S>>C[NH+]=C=C(O)[S-]  30.4 ± 0.5  -1.6 ± 0.4
CN=C=C(O)S>>C[NH+]=C=C([O-])S  31.1 ± 0.4  -0.9 ± 0.4
CN=C=C(O)S>>C/N=C/C(=O)S  39.4 ± 0.5  -32.4 ± 0.4
CN=C=C(O)S>>C/N=C/C(O)=S  40.5 ± 0.5  -32.0 ± 0.4
CN=C=C(O)S>>C/N=C\C(O)=S  44.3 ± 0.4  -23.8 ± 0.4
CN=C=C(O)S>>CN=C=C=S.O  45.8 ± 0.4  19.3 ± 2.0
CN=C=C(O)S>>CN=C=C=O.S  57.3 ± 0.4  25.1 ± 0.4
NC12CP13=C2C3>>C=C(N)C1=PC1  18.5 ± 0.4  -21.9 ± 0.4
NC12CP13=C2C3>>N=C1CP2CC12  31.2 ± 0.4  -37.9 ± 0.4
NC12CP13=C2C3>>C=PCC#CN  34.6 ± 0.4  -5.7 ± 0.4
NC12CP13=C2C3>>NC12C=CP1C2  52.3 ± 0.4  -18.4 ± 0.4
CC(C)(CO)CNCO>>C=O.CC(C)(CN)CO  40.5 ± 0.7  15.4 ± 0.6
CC(C)(CO)CNCO>>C=NCC(C)(C)CO.O  57.6 ± 0.6  11.3 ± 0.6
CC(C)(CO)CNCO>>C=O.CC(C)CNCO  96.3 ± 0.6  21.4 ± 0.6